Calculated reactions, lowest barriers found (electronic energies, gas phase; reactants and products apart; ±0.9 kcal/mol)

Start: C=[N+]=[N-].COc1ccc(CBr)cc1

| product | reaction energy (kcal/mol) | barrier (kcal/mol) |
|---|---|---|
| COC1=CC=C(CBr)[C@H]2CN=N[C@@H]12 | -8 | 23 |
| CO[C@]12C=CC(CBr)=C[C@H]1CN=N2 | -4 | 30 |
| C=[N+]1[N-][C@@]2(CBr)C=C[C@]1(OC)C=C2 | +34 | 41 |
| Br.C#[N+][N-]Cc1ccc(OC)cc1 | +26 | 44 |
| C=NNc1cc(CBr)ccc1OC | -20 | 60 |